Easiest reactions found, calculated (gas phase, no zero-point energy; reactants and products apart; ±0.8 kcal/mol)

reactant: BC[C@@H](OC)[C@@](C)(Cl)C(=O)F
product: CO[C@@H]1C/C(=[O+]\[BH2-]F)[C@]1(C)Cl
barrier: 34.5 kcal/mol
reaction energy: -15.8 kcal/mol

reactant: BC[C@@H](OC)[C@@](C)(Cl)C(=O)F
product: BCC(OC)C(=C)C(=O)F.Cl
barrier: 48.0 kcal/mol
reaction energy: 15.7 kcal/mol

reactant: BC[C@@H](OC)[C@@](C)(Cl)C(=O)F
product: B/C=C/C(C)(Cl)C(=O)F.CO
barrier: 49.4 kcal/mol
reaction energy: 15.2 kcal/mol

reactant: BC[C@@H](OC)[C@@](C)(Cl)C(=O)F
product: BCO[C@H](C)[C@@](C)(Cl)C(=O)F
barrier: 50.4 kcal/mol
reaction energy: -0.2 kcal/mol

reactant: BC[C@@H](OC)[C@@](C)(Cl)C(=O)F
product: B/C=C/OC.C/C(Cl)=C(\O)F
barrier: 51.0 kcal/mol
reaction energy: 33.6 kcal/mol

reactant: BC[C@@H](OC)[C@@](C)(Cl)C(=O)F
product: BC[C@H]1OC[C@@](O)(F)[C@]1(C)Cl
barrier: 81.4 kcal/mol
reaction energy: -5.3 kcal/mol

reactant: BC[C@@H](OC)[C@@](C)(Cl)C(=O)F
product: BC[C@@H](OC)[C@](C)(F)Cl.[C-]#[O+]
barrier: 97.8 kcal/mol
reaction energy: 9.4 kcal/mol

reactant: C=CC(=C)OC.S=C=S
product: COC1=CCSC(=S)C1
barrier: 26.7 kcal/mol
reaction energy: -13.6 kcal/mol

reactant: C=CC(=C)OC.S=C=S
product: COC1=CCC(=S)SC1
barrier: 33.8 kcal/mol
reaction energy: -13.3 kcal/mol

reactant: C=CC(=C)OC.S=C=S
product: C=C=C(CC(=S)S)OC
barrier: 42.6 kcal/mol
reaction energy: 20.8 kcal/mol